Loss of chloride: 6 computed examples (electronic energies, gas phase; relative to the pair in contact; products in contact; ±0.6 kcal/mol)

reaction energy in kcal/mol
C=C/C=C\Cl.O=N[O-]>>C#CC=C.O=NO.[Cl-]  4.8
C/C=C\Cl.[Br-]>>Br.C#CC.[Cl-]  32.8
C=C(C)Cl.C[O-]>>C#CC.CO.[Cl-]  -19.3
C=C/C=C/CCl.C[O-]>>C=C=CC=C.CO.[Cl-]  -30.0
C=C/C=C\Cl.[CH2-]C#N>>C#CC=C.CC#N.[Cl-]  -24.6
C=C/C=C/CCl.C[S-]>>C=C=CC=C.CS.[Cl-]  -4.8